Isomers, calculated energies in kJ/mol (electronic energies, gas phase; best shapes found; from a machine-learned potential, ±3 kJ/mol)

isomer,energy
C=C1C=NC1(C)C(C)(C)N,0
C#CC1(C)NCNC1(C)C,19
C#CC(C)(N=C)C(C)(C)N,55